Calculated barriers for different R in [R]C(=S)CC(=O)OC ([1,3] hydrogen shift) (electronic energies, gas phase; closed-shell steps only; lowest routes found; ±0.6 kcal/mol)

R = silyl: COC(=O)CC([SiH3])=S → COC(=O)/C=C(\[SiH3])S

R,barrier / kcal/mol,reaction energy / kcal/mol
2-hydroxyethyl,50.9,-0.8
silyl,51.2,-5.5
cyclopropyl,52.1,2.3
H,53.3,-3.2
bromo,56.2,4.9